Computed reactions and their energies (gas phase, no zero-point energy; reactants and products apart; closed-shell steps only; from a machine-learned potential, ±0.6 kcal/mol)

CO[C@H:1]1OCO[C@@H:2]1[F:3]>>CO[C:1]1=[CH:2]OCO1.[FH:3]
broken C1–H4, C2–F3; formed F3–H4
energy change 28.3 kcal/mol

CO[C@H]1O[CH2:1][O:2][C@@H:3]1[F:4]>>COC(O[CH2:1][F:4])[CH:3]=[O:2]
broken C1–O2, C3–F4; formed C1–F4
energy change 10.2 kcal/mol

F[C@H]1OC[O:4][C@@H:3]1[O:2][CH3:1]>>FC(OC[O:4][CH3:1])[CH:3]=[O:2]
broken C1–O2, C3–O4; formed C1–O4
energy change 9.5 kcal/mol

CO[C@@H]1O[CH2:1][O:2][C@H:3]1F>>COC(O[CH:1]=[O:2])[CH2:3]F
broken C1–H4, O2–C3; formed C3–H4
energy change -6.6 kcal/mol

CO[C@H:1]1OC[O:2][C@@H:3]1F>>CO/[C:1](OC[OH:2])=[CH:3]\F
broken C1–H4, O2–C3; formed O2–H4
energy change 25.2 kcal/mol

---

CC([O:2][C:1](=O)CCl)=[O:3].[CH:4]#[N:5]>>CC(=[O:2])[O:3]/[CH:4]=[N:5]\[C:1](=O)CCl
broken C1–O2; formed C1–N5, O3–C4
energy change -7.1 kcal/mol

C[C:3](=O)[O:2]C(CCl)=[O:1].[CH:4]#[N:5]>>C[C:3](=O)/[N:5]=[CH:4]\[O:1]C(CCl)=[O:2]
broken O2–C3; formed O1–C4, C3–N5
energy change -6.5 kcal/mol

CC(=O)OC([CH2:1]Cl)=[O:2].[CH:3]#[N:4]>>CC(=O)O/C(=[CH:1]/Cl)[O:2][CH:3]=[NH:4]
broken C1–H5; formed O2–C3, H5–N4
energy change 12.2 kcal/mol